Loss of ethanol: 6 computed examples (gas phase, electronic energies; products apart; closed-shell steps only)

barrier, reaction energy in kcal/mol
CCON1CC1>>C1=NC1.CCO  66.1 ± 0.5  -5.0 ± 0.4
C=C(C)C(C)(CP)OCC>>C=C(C)/C(C)=C/P.CCO  64.6 ± 0.7  12.0 ± 0.7
CCOC(C)(F)OC(C)=N>>C=C(F)OC(C)=N.CCO  82.1 ± 0.7  33.1 ± 0.7
CCOC(CC)OC=O>>C/C=C/OC=O.CCO  77.0 ± 0.4  23.7 ± 0.4
C#CC(C)(Cl)OCC>>C#CC(=C)Cl.CCO  75.5 ± 0.6  20.5 ± 0.6
CCO/C(C)=C(/CBr)OC>>C=C=C(CBr)OC.CCO  80.0 ± 0.7  28.9 ± 0.7